Loss of methane: 10 computed examples (gas phase, electronic energies; products apart; closed-shell steps only; machine-learned potential)

(reaction energy, barrier; kJ/mol)
C=CCCC(C)(F)C(=C)C → C.C#CC(C)(F)CCC=C: 150 ± 3, 494 ± 3
CCC1=C(C)CSC(F)CC1 → C.C=C1CCC(F)SCC1=C: 82 ± 3, 328 ± 9
CS/C(=C\N)C(N)O → C.N=CC(=S)C(N)O: 78 ± 2, 268 ± 2
C/C(=C\C(C)N)N(C)P → C.C=C(/C=C/N)N(C)P: 62 ± 3, 297 ± 3
CCNCC(Cl)=C=O → C.C=NCC(Cl)=C=O: 71 ± 2, 372 ± 9
C[C@@H]1NC[C@H]1C(=O)C#N → C.N#CC(=O)C1C=NC1: 89 ± 3, 379 ± 9
C/N=C1/CCC(C)(C)C1 → C.C/N=C1\C=C(C)CC1: 61 ± 3, 387 ± 9
CC/C(C)=C(\C)C1CC1 → C.C=C(C)C(=C)C1CC1: 67 ± 2, 329 ± 8
CC(O)(O)OCS → C.O=C(O)OCS: -30 ± 2, 342 ± 2
CC1(Cl)OCC=C1F → C.Fc1ccoc1Cl: 62 ± 2, 340 ± 2